Partners for CN(C)CS: lowest computed barriers found (gas phase, no zero-point energy; relative to separate molecules; products apart, ions in contact; closed-shell steps only)

formonitrile oxide: CN(C)CS/C=N\O, barrier 18.1 ± 0.6 kcal/mol, ΔE -33.0 ± 0.6 kcal/mol
hydrogen chloride: C[NH+](C)CS.[Cl-], barrier 19.9 ± 0.4 kcal/mol, ΔE -13.2 ± 0.4 kcal/mol
furan: CN(C)CSC1C=CCO1, barrier 39.0 ± 0.7 kcal/mol, ΔE -2.1 ± 0.7 kcal/mol
imidazole: CN(C)CSC1N=CCN1, barrier 44.8 ± 0.7 kcal/mol, ΔE +6.9 ± 0.7 kcal/mol
1,3-butadiene: C=CC(C)SCN(C)C, barrier 46.0 ± 2.1 kcal/mol, ΔE -18.3 ± 0.6 kcal/mol
vinyl alcohol: CC(O)SCN(C)C, barrier 47.1 ± 0.6 kcal/mol, ΔE -24.0 ± 0.6 kcal/mol
formic acid: CN(C)CSC=O.O, barrier 51.3 ± 0.6 kcal/mol, ΔE +4.3 ± 0.6 kcal/mol
methanol: CNCS.COC, barrier 80.9 ± 0.5 kcal/mol, ΔE +5.4 ± 0.5 kcal/mol